Isomers, calculated energies in kJ/mol (electronic energies, gas phase; best shapes found; ±3 kJ/mol)

C[C@@H]1C=NO[C@H](C)[C@@H]1O  0
CCO/N=C\C(C)C=O  44
C[C@H]1[C@H]2O[C@@H]1NO[C@@H]2C  97
C[C@H]1[C@@H](O)[C@@]2(C)ON[C@@H]12  141
C[C@@H]1[C]NO[C@H](C)[C@@H]1O  147

CCC1C(C)=COC1(C)C  0
CCC1=C(C)COC1(C)C  1
CCC(=C(C)C)C(C)C=O  34
C=C(C)[C@@]1(CC)[C@H](C)[C@H]1O  98

CCC(C)(CC)C(=O)F  0
CCC(CC)=C(F)OC  147
CC/C(F)=C(\CC)OC  164

C[C@@H]1CCO[C@@](O)(F)C1  0
CC(C)CCOC(=O)F  10
CC(CCO)CC(=O)F  32
CC(/C=C(/O)F)CCO  131

C=C(C)C1=NCCC1=C  0
C=C1C=C(C)/C1=N/CC  106
C#C/C(=N\CC)C(=C)C  137
C=C=C(/N=C\C)C(=C)C  140
C=NC(=C=CC)C(=C)C  147

C[C@@H]1COC[C@]1(F)C#N  0
C[C@@H]1CO[C@H](C#N)[C@@H]1F  1
C=C(C)C(F)(C#N)CO  36
C[C@@H]1[C@@H]2N[C][C@@]1(F)CO2  164
C=CCOCC(F)=C=N  219